Computed reactions and their energies (gas phase, electronic energies; reactants and products apart; ±0.8 kcal/mol)

reaction, reaction energy (kcal/mol)
C/C=C(/C)BS.OCC(Cl)CS -> C/C=C(/C)B(S)OCC(Cl)CS.[H][H] | -24.4